Computed activation energies (gas phase, no zero-point energy; ±0.8 kcal/mol)

Reactions of CC[C@@H](Cl)[C@H](N)OC#N
- CCC(Cl)C=N.N=C=O: activation energy 10.4 kcal/mol
- CC[C@@H](Cl)[C@H](N)N=C=O: activation energy 18.3 kcal/mol
- CC/C(Cl)=C/N.N=C=O: activation energy 18.6 kcal/mol


Reactions of C=C[C@@H](C(F)=S)[C@H](C)[C@@H](C)Br
- C=C/C=C(/F)S.C=CC(C)Br: activation energy 48.3 kcal/mol
- Br.C=CC(C(F)=S)/C(C)=C/C: activation energy 52.0 kcal/mol
- C/C=C(\C)Br.C/C=C/C(F)=S: activation energy 53.0 kcal/mol
- C/C=C\C(F)=S.C=CC(C)Br: activation energy 58.3 kcal/mol
- C=CC(=C=S)[C@H](C)[C@@H](C)Br.F: activation energy 59.6 kcal/mol
- C=C[C@@H](C(F)=S)[C@@H](Br)C(C)C: activation energy 65.4 kcal/mol
- C#C.C[C@@H](Br)[C@@H](C)/C=C(\F)S: activation energy 67.7 kcal/mol


Reactions of CN(C)[C@@](C)(O)O[C@H](Cl)CS
- CC(=O)OC(Cl)CS.CNC: activation energy 41.8 kcal/mol
- C=C(OC(Cl)CS)N(C)C.O: activation energy 58.3 kcal/mol
- C=C(O)OC(Cl)CS.CNC: activation energy 72.0 kcal/mol
- C.CN(C)C(=O)OC(Cl)CS: activation energy 81.9 kcal/mol


Reactions of COC1(C)CCC(O)=C(F)O1
- C=C(C)OC.C=C(O)C(=O)F: activation energy 42.5 kcal/mol
- CO/C(C)=C\CC(O)C(=O)F: activation energy 56.9 kcal/mol
- CO/C(C)=C/CC(O)C(=O)F: activation energy 58.5 kcal/mol
- CO[C@@]1(C)CCC(=O)[C@@H](F)O1: activation energy 67.8 kcal/mol
- CC(=O)CCC(C)(O)C(=O)F: activation energy 69.0 kcal/mol
- CO[C@@]1(C)CCC(=O)[C@H](F)O1: activation energy 69.9 kcal/mol